Calculated reactions (electronic energies, gas phase; reactants and products apart; machine-learned potential, ±3 kJ/mol)

COC(=O)CC[C:1]#[CH:2].[N+](=[NH:3])=[N-:4] → COC(=O)CC[c:1]1[cH:2][n:4]n[nH:3]1 ([3+2] cycloaddition): formed C1–N3, C2–N4; barrier 83 kJ/mol   ΔE -285 kJ/mol

COC(=O)CC[C:1]#[CH:2].[N+](=[NH:3])=[N-:4] → COC(=O)CC[C:1](=[CH2:2])[N:4]=[N+]=[N-:3] (addition): broken N3–H5; formed C1–N4, C2–H5; barrier 103 kJ/mol   ΔE -148 kJ/mol

C#CCC[C:1](OC)=[O:2].[N+](=[NH:3])=[N-:4] → C#CCC[C:1](OC)([OH:2])[N:4]=[N+]=[N-:3] (addition): broken N3–H5; formed C1–N4, O2–H5; barrier 128 kJ/mol   ΔE 18 kJ/mol

COC(=O)CC[C:1]#[CH:2].[N-]=[N+]=[NH:3] → COC(=O)CC/[CH:1]=[CH:2]/[N:3]=[N+]=[N-] (addition): broken N3–H4; formed C1–H4, C2–N3; barrier 237 kJ/mol   ΔE -138 kJ/mol

C#CC[C:1](OC)=[O:2].[BrH:3] → C#CC[C:1](OC)([OH:2])[Br:3] (addition): broken Br3–H4; formed C1–Br3, O2–H4; barrier 75 kJ/mol   ΔE 6 kJ/mol

CO[C:1](C[C:3]#[CH:4])=[O:2].[BrH:5] → CO[C:1]1([OH:2])C/[C:3]1=[CH:4]/[Br:5] (two become one): broken Br5–H6; formed C1–C3, O2–H6, C4–Br5; barrier 175 kJ/mol   ΔE 65 kJ/mol

COC(=O)C[C:1]#[CH:2].[BrH:3] → COC(=O)C/[CH:1]=[CH:2]/[Br:3] (addition): broken Br3–H4; formed C1–H4, C2–Br3; barrier 178 kJ/mol   ΔE -135 kJ/mol

COC(=O)C[C:1]#[CH:2].[BrH:3] → COC(=O)C[C:1](=[CH2:2])[Br:3] (addition): broken Br3–H4; formed C1–Br3, C2–H4; barrier 204 kJ/mol   ΔE -138 kJ/mol

CO[C:1](C[C:3]#[CH:4])=[O:2].[BrH:5] → CO[C:1]1([OH:2])C[C:3]([Br:5])=[CH:4]1 (two become one): broken Br5–H6; formed C1–C4, O2–H6, C3–Br5; barrier 219 kJ/mol   ΔE -4 kJ/mol

COCO[C:1](C)=[O:2].[BrH:3] → COCO[C:1](C)([OH:2])[Br:3] (addition): broken Br3–H4; formed C1–Br3, O2–H4; barrier 84 kJ/mol   ΔE 30 kJ/mol

COC[O:2][C:1](C)=O.[BrH:3] → COC[OH:2].C[C:1](=O)[Br:3] (exchange): broken C1–O2, Br3–H4; formed C1–Br3, O2–H4; barrier 118 kJ/mol   ΔE 33 kJ/mol

CC(=O)OC[O:1][CH3:2].[BrH:3] → CC(=O)OC[OH:1].[CH3:2][Br:3] (exchange): broken O1–C2, Br3–H4; formed O1–H4, C2–Br3; barrier 221 kJ/mol   ΔE -40 kJ/mol

C[C:1](OCCO)=[O:2].[BrH:3] → C[C:1](OCCO)([OH:2])[Br:3] (addition): broken Br3–H4; formed C1–Br3, O2–H4; barrier 75 kJ/mol   ΔE 17 kJ/mol

C[C:1](=O)[O:2]CCO.[BrH:3] → C[C:1](=O)[Br:3].OCC[OH:2] (exchange): broken C1–O2, Br3–H4; formed C1–Br3, O2–H4; barrier 89 kJ/mol   ΔE 46 kJ/mol

CO[C:1](C)=[O:2].[BrH:3] → CO[C:1](C)([OH:2])[Br:3] (addition): broken Br3–H4; formed C1–Br3, O2–H4; barrier 68 kJ/mol   ΔE 17 kJ/mol

C[C:1](=O)[O:2]C.[BrH:3] → C[C:1](=O)[Br:3].C[OH:2] (exchange): broken C1–O2, Br3–H4; formed C1–Br3, O2–H4; barrier 103 kJ/mol   ΔE 50 kJ/mol

CO[C:2](=O)[CH3:1].[BrH:3] → CO[C:2](=O)[Br:3].[CH4:1] (exchange): broken C1–C2, Br3–H4; formed C1–H4, C2–Br3; barrier 287 kJ/mol   ΔE 23 kJ/mol

C=C(C)CO[C:1](C)=[O:2].[BrH:3] → C=C(C)CO[C:1](C)([OH:2])[Br:3] (addition): broken Br3–H4; formed C1–Br3, O2–H4; barrier 69 kJ/mol   ΔE 14 kJ/mol

CC(=O)OC[C:1](C)=[CH2:2].[BrH:3] → CC(=O)OC[C:1](C)([CH3:2])[Br:3] (addition): broken Br3–H4; formed C1–Br3, C2–H4; barrier 114 kJ/mol   ΔE -98 kJ/mol

CC(=O)OC[C:1](C)=[CH2:2].[BrH:3] → CC(=O)OC[CH:1](C)[CH2:2][Br:3] (addition): broken Br3–H4; formed C1–H4, C2–Br3; barrier 162 kJ/mol   ΔE -87 kJ/mol

CO[C:1](CC1CC1)=[O:2].[BrH:3] → CO[C:1](CC1CC1)([OH:2])[Br:3] (addition): broken Br3–H4; formed C1–Br3, O2–H4; barrier 64 kJ/mol   ΔE 9 kJ/mol

C[O:2][C:1](=O)CC1CC1.[BrH:3] → C[OH:2].O=[C:1](CC1CC1)[Br:3] (exchange): broken C1–O2, Br3–H4; formed C1–Br3, O2–H4; barrier 95 kJ/mol   ΔE 47 kJ/mol

O=C(CC1CC1)[O:1][CH3:2].[BrH:3] → O=C(CC1CC1)[OH:1].[CH3:2][Br:3] (exchange): broken O1–C2, Br3–H4; formed O1–H4, C2–Br3; barrier 232 kJ/mol   ΔE -27 kJ/mol

CO[C:2](=O)[CH2:1]C1CC1.[BrH:3] → C1CC1[CH3:1].CO[C:2](=O)[Br:3] (exchange): broken C1–C2, Br3–H4; formed C1–H4, C2–Br3; barrier 272 kJ/mol   ΔE 30 kJ/mol

C#CCCO[C:1](C)=[O:2].[BrH:3] → C#CCCO[C:1](C)([OH:2])[Br:3] (addition): broken Br3–H4; formed C1–Br3, O2–H4; barrier 70 kJ/mol   ΔE 17 kJ/mol

C[C:1](OCC[C:3]#[CH:4])=[O:2].[BrH:5] → C[C:1]1([OH:2])OCC/[C:3]1=[CH:4]/[Br:5] (two become one): broken Br5–H6; formed C1–C3, O2–H6, C4–Br5; barrier 133 kJ/mol   ΔE -93 kJ/mol

CC(=O)OCC[C:1]#[CH:2].[BrH:3] → CC(=O)OCC/[CH:1]=[CH:2]/[Br:3] (addition): broken Br3–H4; formed C1–H4, C2–Br3; barrier 170 kJ/mol   ΔE -127 kJ/mol

CC(=O)OCC[C:1]#[CH:2].[BrH:3] → CC(=O)OCC[C:1](=[CH2:2])[Br:3] (addition): broken Br3–H4; formed C1–Br3, C2–H4; barrier 205 kJ/mol   ΔE -136 kJ/mol